Computed reactant, transition state and product (gas phase, electronic energies; machine-learned potential, ±0.8 kcal/mol)

CN(C=O)Cc1ccc(N)cc1 → C=C1C=CC(N)=CC1.C=NC=O

Reactant (Å):
C -0.85 -2.34 -1.37
N 0.26 -1.50 -1.77
C 1.50 -2.01 -1.94
O 2.50 -1.35 -2.16
C 0.05 -0.06 -1.79
C -0.04 0.52 -0.41
C 1.10 0.63 0.39
C 1.03 1.13 1.68
C -0.20 1.53 2.21
N -0.28 1.98 3.54
C -1.34 1.43 1.42
C -1.26 0.93 0.13
H -0.54 -3.38 -1.38
H -1.19 -2.08 -0.37
H -1.68 -2.21 -2.06
H 1.51 -3.11 -1.88
H -0.86 0.14 -2.35
H 0.90 0.36 -2.33
H 2.05 0.32 -0.02
H 1.92 1.20 2.28
H -1.07 2.58 3.72
H 0.57 2.38 3.89
H -2.30 1.74 1.83
H -2.16 0.86 -0.47

Transition state (Å), 78 kcal/mol above it:
C -1.04 -1.91 -1.10
N -0.03 -1.64 -1.92
C 1.23 -2.06 -1.48
O 2.28 -1.58 -1.82
C 0.24 0.53 -2.13
C 0.13 0.80 -0.79
C 1.28 0.90 0.06
C 1.16 0.98 1.41
C -0.14 1.02 2.03
N -0.17 1.15 3.42
C -1.26 0.89 1.28
C -1.16 0.61 -0.15
H -0.87 -2.48 -0.19
H -1.27 -0.64 -0.33
H -2.03 -1.96 -1.54
H 1.19 -2.93 -0.80
H -0.63 0.57 -2.77
H 1.20 0.50 -2.61
H 2.26 0.89 -0.40
H 2.03 1.04 2.03
H -1.07 1.43 3.79
H 0.57 1.71 3.80
H -2.24 0.93 1.74
H -2.02 0.92 -0.74

Product (Å), at 60 kcal/mol:
C -0.74 -2.75 -1.64
N 0.21 -2.40 -2.40
C 1.37 -1.98 -1.68
O 2.38 -1.62 -2.23
C 0.13 1.13 -2.00
C 0.00 0.90 -0.69
C 1.18 0.74 0.16
C 1.08 0.75 1.50
C -0.20 0.97 2.17
N -0.14 1.07 3.56
C -1.34 1.01 1.45
C -1.34 0.73 -0.02
H -0.67 -2.73 -0.55
H -1.67 -0.31 -0.18
H -1.67 -3.09 -2.08
H 1.27 -2.00 -0.58
H -0.74 1.28 -2.63
H 1.10 1.17 -2.47
H 2.14 0.64 -0.33
H 1.97 0.64 2.12
H -0.99 1.43 3.98
H 0.65 1.59 3.90
H -2.29 1.17 1.95
H -2.08 1.35 -0.53

Changing bonds at start, saddle and product (Å; atoms numbered as listed): C1–H14 1.09, 1.51, 2.99; N2–C5 1.46, 2.20, 3.55; C12–H14 3.05, 1.26, 1.10